Loss of methylamine, calculated (gas phase, electronic energies; products apart; closed-shell steps only; ±0.6 kcal/mol)

barrier, reaction energy in kcal/mol
CNC(O)/C=C(/N)CNP | CN.N/C(=C/C=O)CNP | 43 | +4
CCC(N)(O)NC | CCC(N)=O.CN | 38 | -1
CCC(N)(O)NC | CCC(=N)O.CN | 50 | +10
CNC(O)=C=C(C)C | CC(C)=C=C=O.CN | 38 | +14
CC[C@@](C)(NC)[C@H](N)NO | C/C=C(\C)C(N)NO.CN | 77 | +17